Isomers by computed energy, eV (gas phase, no zero-point energy; best shapes found; ±0.02 eV)

| isomer | energy |
|---|---|
| N/C=C1/CCC1O | 0.00 |
| N/C=C1\CCC1O | 0.01 |
| NCC1(O)C=CC1 | 0.27 |
| NCC1=CCC1O | 0.27 |
| NC[C@]12CC[C@H]1O2 | 0.68 |
| NCC1=[O+][CH-]CC1 | 1.56 |

---

| isomer | energy |
|---|---|
| N=C(Cl)C1CC1=O | 0.00 |
| N/C(Cl)=C1/CC1=O | 0.45 |
| N=C(Cl)C1=C(O)C1 | 0.86 |
| NC1(Cl)OC2=C1C2 | 3.46 |

---

| isomer | energy |
|---|---|
| O/C=C1\N=CCO1 | 0.00 |
| O/C=C1/NC=CO1 | 0.43 |
| [O-]/C=C1\[NH+]=CCO1 | 1.04 |
| [O-]/C=C1/[NH+]=CCO1 | 1.18 |
| O=CC1=NC1CO | 1.28 |
| O=C[C@]12N[C@H]1CO2 | 1.48 |

---

| isomer | energy |
|---|---|
| O=CC1(F)CCCC1 | 0.00 |
| FC1=COCCCC1 | 0.88 |
| C=CCCC(F)C=O | 0.88 |
| C=CCC/C(F)=C\O | 1.28 |
| C=CCOCC(=C)F | 1.76 |

---

| isomer | energy |
|---|---|
| C=C(CC)C(=S)N(C)C=O | 0.00 |
| CN(C=O)C(=S)C1(C)CC1 | 0.27 |
| C/C=C1\COCN(C)C1=S | 0.37 |
| CCC1=C([S-])[N+](C)=COC1 | 1.13 |
| C=[N+](C=O)/C([S-])=C(\C)CC | 1.57 |
| CCC12CC3O[S+]1[C-]2N3C | 2.99 |

---

| isomer | energy |
|---|---|
| C[C@H]1CCS[C@@]1(C)S | 0.00 |
| CCCCSC(C)=S | 0.34 |
| CC(=S)C(C)CCS | 0.67 |
| CC[C@H]1CS[C@@]1(C)S | 0.69 |
| C=C(S)SCCCC | 0.92 |